Lowest calculated barriers found (gas phase, no zero-point energy; products apart; ±0.6 kcal/mol)

product, barrier, reaction energy (kcal/mol)

CC(O)(O)C(F)C(N)=S
CC(O)(O)C(F)C(=N)S	42.0	16.1
CC(=O)C(F)C(N)=S.O	47.0	13.4
C[C@@]1(O)O[C@@](N)(S)[C@@H]1F	50.7	23.5
CC(O)(O)/C(F)=C(/N)S	63.9	23.0
C=C(O)C(F)C(N)=S.O	66.8	21.7
C[C@@]1(O)SC(=N)[C@@H]1F.O	69.6	29.4